Calculated reactions, lowest barriers found (gas phase, no zero-point energy; relative to separate molecules; machine-learned potential)

Reactant: O=C1C=C(c2ccco2)C(=O)O1.O=[O+][O-]
Product: O=C1C=C(C2=C[C@H]3OOO[C@H]3O2)C(=O)O1
Barrier: 4.9 ± 1.3 kcal/mol
Reaction energy: -44.5 ± 1.3 kcal/mol

Reactant: O=C1C=C(c2ccco2)C(=O)O1.O=[O+][O-]
Product: O=C1OC(=O)[C@]2(c3ccco3)OOO[C@H]12
Barrier: 6.6 ± 1.6 kcal/mol
Reaction energy: -39.3 ± 1.2 kcal/mol

Reactant: O=C1C=C(c2ccco2)C(=O)O1.O=[O+][O-]
Product: O=C1OC(=O)C(c2ccco2)=C1OOO
Barrier: 42.4 ± 2.1 kcal/mol
Reaction energy: -44.0 ± 0.6 kcal/mol